Computed reactions, easiest found (gas phase, no zero-point energy; relative to separate molecules; products apart, ions in contact; closed-shell steps only; machine-learned potential)

{
  "reactant": "C/C(=N/O)[NH+](C)C",
  "reactions_kcal_mol": [
    {
      "product": "CN/C(C)=N\\[OH+]C",
      "barrier": 62.7,
      "reaction_energy": 20.7,
      "error": 0.5,
      "type": "[1,4] shift of a group"
    },
    {
      "product": "C/C=N/O.C=[NH+]C",
      "barrier": 67.7,
      "reaction_energy": 14.6,
      "error": 0.5
    },
    {
      "product": "CC(N=[OH+])N(C)C",
      "barrier": 75.1,
      "reaction_energy": 56.7,
      "error": 2.1,
      "type": "[1,2] hydrogen shift"
    },
    {
      "product": "C.C/N=C(\\C)N=[OH+]",
      "barrier": 83.3,
      "reaction_energy": 72.6,
      "error": 2.1,
      "type": "loss of methane"
    }
  ]
}

{
  "reactant": "C=C(O)N1CO1.O=NC1OC1=S",
  "reactions_kcal_mol": [
    {
      "product": "O=N[C@@H]1O[C@@]1(S)CC(=O)N1CO1",
      "barrier": 14.2,
      "reaction_energy": -36.0,
      "error": 0.8,
      "type": "addition"
    },
    {
      "product": "O=N[C@@H]1O[C@@H]1SCC(=O)N1CO1",
      "barrier": 25.5,
      "reaction_energy": -31.4,
      "error": 0.9,
      "type": "addition"
    },
    {
      "product": "C=C(O[C@@]1(S)O[C@@H]1N=O)N1CO1",
      "barrier": 33.4,
      "reaction_energy": -9.6,
      "error": 0.8,
      "type": "addition"
    }
  ]
}

{
  "reactant": "CN1SCOC1O/C=C\\BO",
  "reactions_kcal_mol": [
    {
      "product": "O=CO/C=C\\BO.[CH2-]/[S+]=N\\C",
      "barrier": 54.1,
      "reaction_energy": 32.7,
      "error": 0.8,
      "type": "retro-[3+2] cycloaddition"
    }
  ]
}

{
  "reactant": "COC1=NC=NC1",
  "reactions_kcal_mol": [
    {
      "product": "COC1C=NC=N1",
      "barrier": 38.0,
      "reaction_energy": 16.7,
      "error": 0.5,
      "type": "[1,5] hydrogen shift"
    },
    {
      "product": "COc1c[nH]cn1",
      "barrier": 42.6,
      "reaction_energy": -5.1,
      "error": 0.5,
      "type": "[1,5] hydrogen shift"
    },
    {
      "product": "CN1C=NCC1=O",
      "barrier": 60.2,
      "reaction_energy": -18.3,
      "error": 0.5,
      "type": "[1,3] shift of a group"
    },
    {
      "product": "[C-]#[N+]CC(=N)OC",
      "barrier": 75.7,
      "reaction_energy": 19.5,
      "error": 0.5
    },
    {
      "product": "C1=NC2(CN1)CO2",
      "barrier": 89.0,
      "reaction_energy": 17.1,
      "error": 0.5
    }
  ]
}

{
  "reactant": "CCn1nc(C)[nH]os1.N/C(=C/P)CF",
  "reactions_kcal_mol": [
    {
      "product": "C.CCn1nc(N/C(=C/P)CF)[nH]os1",
      "barrier": 123.4,
      "reaction_energy": 9.7,
      "error": 1.1
    }
  ]
}

{
  "reactant": "COC(O)(F)C#CN",
  "reactions_kcal_mol": [
    {
      "product": "COC(=O)C#CN.F",
      "barrier": 29.3,
      "reaction_energy": -5.8,
      "error": 0.6,
      "type": "loss of hydrogen fluoride"
    },
    {
      "product": "CO.NC#CC(=O)F",
      "barrier": 42.7,
      "reaction_energy": 4.2,
      "error": 0.6,
      "type": "loss of methanol"
    },
    {
      "product": "C=O.NC=C=C(O)F",
      "barrier": 52.1,
      "reaction_energy": 19.8,
      "error": 0.6,
      "type": "loss of formaldehyde"
    },
    {
      "product": "COC(F)=C=C=N.O",
      "barrier": 61.1,
      "reaction_energy": 21.7,
      "error": 0.6,
      "type": "loss of water"
    },
    {
      "product": "COC(F)=C=C(N)O",
      "barrier": 61.3,
      "reaction_energy": 3.3,
      "error": 0.6,
      "type": "[1,3] shift of a group"
    }
  ]
}